Computed activation energies (electronic energies, gas phase; machine-learned potential)

ClC1=C[CH:1]([Cl:2])[C:3](Cl)=N1 → ClC1=N[C:3](Cl)([Cl:2])[CH:1]=C1 ([1,5] shift of a group): broken C1–Cl2; formed Cl2–C3; barrier 27 ± 1 kcal/mol

ClC1=C[CH:1](Cl)[C:2](Cl)=N1 → ClC1=N[CH:2](Cl)[C:1](Cl)=C1 ([1,5] hydrogen shift): broken C1–H3; formed C2–H3; barrier 33 ± 1 kcal/mol

ClC1=NC(Cl)=[CH:1][CH:2]1Cl → ClC1=NC(Cl)=[C:2](Cl)[CH2:1]1 ([1,5] hydrogen shift): broken C2–H3; formed C1–H3; barrier 33 ± 1 kcal/mol


C[C:1]1(N)[O:2][C:3](=C=S)[O:4]1 → C[C:1](N)=[O:4].S=C=[C:3]=[O:2] (retro-[2+2] cycloaddition): broken C1–O2, C3–O4; barrier 16 ± 2 kcal/mol